Loss of methylamine: 5 computed examples (electronic energies, gas phase; products apart; closed-shell steps only; from a machine-learned potential)

barrier, reaction energy in kcal/mol
NCOCCS → CN.O=CCS: 67.3 ± 0.5, 11.1 ± 0.4
CNOC(C)(C)C(C)C → CC(=O)C(C)(C)C.CN: 69.5 ± 2.1, -28.9 ± 0.6
C=C(SCC)C(C)NC → C=CC(=C)SCC.CN: 73.4 ± 0.6, 17.7 ± 0.6
C#CN(NC)C(C)C → C#CN=C(C)C.CN: 74.6 ± 0.6, -11.1 ± 0.6
C=CC(O)(CN)C(=O)F → C=CC(=O)C(=O)F.CN: 101.0 ± 0.6, 21.2 ± 0.6